Ring opening, calculated reaction energy (gas phase, electronic energies; closed-shell steps only; machine-learned potential, ±0.02 eV)

(reaction energy; eV)
NC1=CNC1(N)O → N=C/C(N)=C(/N)O: -1.34
C1=CCNNC=C1 → C=C/C=C\[CH-][NH+]=N: 0.98
C=C[C@]1(N)C(C)=N[C@]1(C)N → C=C/C(N)=C(C)\N=C(/C)N: -0.64
CS/N=C1\C(Cl)=CC1C → C/C=C/C(Cl)=C=NSC: 0.24
N#CC(=O)N1NO1 → N#CC(=O)/N=[NH+]\[O-]: -2.02
CC1(C)CSN1N → CC(C)(C[S-])N=[NH2+]: 0.47